Computed reactions and barriers (gas phase, no zero-point energy; products apart; closed-shell steps only; from a machine-learned potential)

C[C@@H]1C[O:3][N:2]([CH2:1]C)[C@@H]1N → C[C@H](C[OH:3])[C@@H](N)/[N:2]=[CH:1]/C (rearrangement): broken C1-H4, N2-O3; formed O3-H4; activation energy 60.0 ± 0.6 kcal/mol, reaction energy -28.4 ± 0.6 kcal/mol

CC(/C(=C1\[CH2:2][O:3]1)C(C)(C)O)=[O:1] → CC1=C(C(C)(C)O)C(=[O:3])[CH2:2][O:1]1 ([1,5] shift of a group): broken C2-O3; formed O1-C2; activation energy 16.5 ± 0.4 kcal/mol, reaction energy -36.9 ± 0.5 kcal/mol

CC(=O)/C(C(C)(C)O)=[C:1]1\[CH2:2][O:3]1 → CC(=O)/C(C(C)(C)O)=[CH:1]/[CH:2]=[O:3] (rearrangement): broken C1-O3, C2-H4; formed C1-H4; activation energy 66.5 ± 0.5 kcal/mol, reaction energy -21.4 ± 0.4 kcal/mol

Br[C:1]#C[S:2][CH:3]1[CH2:4][O:5]1 → Br[C:1](=C=[S:2])[CH2:4][CH:3]=[O:5] (rearrangement): broken S2-C3, C4-O5; formed C1-C4; activation energy 41.2 ± 0.5 kcal/mol, reaction energy -42.0 ± 0.5 kcal/mol

BrC#C[S:1][CH:2]1[CH2:3][O:4]1 → BrC#C[S:1][CH2:3][CH:2]=[O:4] (rearrangement): broken S1-C2, C3-O4; formed S1-C3; activation energy 47.6 ± 0.6 kcal/mol, reaction energy -23.2 ± 0.5 kcal/mol

Br[C:1]#C[S:2][CH:3]1[CH2:4][O:5]1 → Br[C:1](=C=[S:2])[O:5][CH:3]=[CH2:4] (rearrangement): broken S2-C3, C4-O5; formed C1-O5; activation energy 51.6 ± 0.5 kcal/mol, reaction energy -19.2 ± 0.5 kcal/mol

Br[C:1]#C[S:2][CH:3]1CO1 → Br[C:1](=C=[S:2])[CH:3]1CO1 ([1,3] shift of a group): broken S2-C3; formed C1-C3; activation energy 54.9 ± 0.5 kcal/mol, reaction energy -20.7 ± 0.5 kcal/mol

C1=[CH:1]O[CH2:2][O:3]1 → C([CH:1]1O[CH2:2]1)=[O:3] ([1,3] shift of a group): broken C2-O3; formed C1-C2; activation energy 53.7 ± 0.2 kcal/mol, reaction energy +4.6 ± 0.2 kcal/mol

C1O[CH:1]=[CH:2]O1 → C1O[CH2:1][C:2]O1 ([1,2] hydrogen shift): broken C2-H3; formed C1-H3; activation energy 58.6 ± 0.3 kcal/mol, reaction energy +35.5 ± 0.2 kcal/mol

C1=[CH:1]O[CH2:2]O1 → C1=[O+][CH-:2]O[CH2:1]1 (hydrogen shift): broken C2-H3; formed C1-H3; activation energy 69.4 ± 0.3 kcal/mol, reaction energy +45.8 ± 2.0 kcal/mol

ClC#C[C:2]1([OH:1])C[S:3]1 → ClC#C[C:2](C[SH:3])=[O:1] (rearrangement): broken O1-H4, C2-S3; formed S3-H4; activation energy 28.0 ± 0.5 kcal/mol, reaction energy -9.6 ± 0.5 kcal/mol

O[C:1]1([C:2]#CCl)C[S:3]1 → O[C:1]1=[C:2]([C]Cl)[S:3]C1 ([1,2] shift of a group): broken C1-S3; formed C2-S3; activation energy 32.6 ± 0.5 kcal/mol, reaction energy +16.9 ± 0.5 kcal/mol

O[C:1]1(C#CCl)C[S:2]1 → [OH+]=[C:1](C#CCl)C[S-:2] (ring opening): broken C1-S2; activation energy 41.1 ± 2.1 kcal/mol, reaction energy +39.1 ± 2.1 kcal/mol

S[C@@H]1CC[C@:2]([NH2:1])([Cl:3])C1 → SC1CC[C:2](=[NH:1])C1.[ClH:3] (loss of hydrogen chloride): broken N1-H4, C2-Cl3; formed Cl3-H4; activation energy 20.9 ± 0.6 kcal/mol, reaction energy +15.2 ± 0.6 kcal/mol

N[C@]1(Cl)C[CH2:1][C@@H:2]([SH:3])C1 → NC1(Cl)C[CH:1]=[CH:2]C1.[SH2:3] (loss of hydrogen sulfide): broken C1-H4, C2-S3; formed S3-H4; activation energy 71.5 ± 2.1 kcal/mol, reaction energy +19.3 ± 0.6 kcal/mol

S[C@@H]1CC[C@:2]([NH2:1])([Cl:3])[CH2:4]1 → SC1CC[C:2]([NH2:1])=[CH:4]1.[ClH:3] (loss of hydrogen chloride): broken N1-H5, C2-Cl3, C4-H6; formed N1-H6, Cl3-H5; activation energy 73.0 ± 0.6 kcal/mol, reaction energy +15.5 ± 0.6 kcal/mol

S[C@H]1C[C@@:2]([NH2:1])([Cl:3])[CH2:4]C1 → SC1C[C:2]([NH2:1])=[CH:4]C1.[ClH:3] (loss of hydrogen chloride): broken N1-H5, C2-Cl3, C4-H6; formed N1-H6, Cl3-H5; activation energy 74.6 ± 0.6 kcal/mol, reaction energy +17.0 ± 0.6 kcal/mol

N[C@]1(Cl)CC[C@@H:1]([SH:2])[CH2:3]1 → NC(Cl)(CC[CH:1]=[S:2])[CH3:3] (rearrangement): broken C1-C3, S2-H4; formed C3-H4; activation energy 80.8 ± 0.6 kcal/mol, reaction energy +12.7 ± 0.6 kcal/mol